Easiest computed reactions found for C[Si](C)(C)CC(=O)Cl, by partner (gas phase, electronic energies; reactants and products apart; ±0.8 kcal/mol)

| partner | products | barrier (kcal/mol) | reaction energy (kcal/mol) |
|---|---|---|---|
| methylborane | CBOC(Cl)C[Si](C)(C)C | 4.5 | -45.3 |
| hydrogen bromide | C[Si](C)(C)CC(=O)Br.Cl | 18.8 | -1.5 |
| methanethiol | CSC(=O)C[Si](C)(C)C.Cl | 19.7 | -7.2 |
| vinyl alcohol | C[Si](C)(C)CC(O)(Cl)CC=O | 21.1 | -13.8 |
| formonitrile oxide | C[Si](C)(C)CC1(Cl)OC=NO1 | 21.4 | -26.8 |
| formic acid | C[Si](C)(C)CC(=O)OC=O.Cl | 30.5 | 4.4 |
| phenol | C[Si](C)(C)C[C@](O)(Cl)[C@H]1C=CC=CC1=O | 37.2 | 11.9 |
| furan | C[Si](C)(C)CC(=O)c1ccco1.Cl | 41.8 | -4.2 |